[1,3] shift of a group: 10 computed examples (gas phase, no zero-point energy; closed-shell steps only)

reaction energy, barrier in kJ/mol
C[Si](C)(C)CP(C)(C)=O → C=P(C)(C)O[Si](C)(C)C: 46 ± 3, 118 ± 3
C#CC(N)(S)C=C → C=CC(N)=C=CS: -42 ± 2, 166 ± 2
C#CO[Si](C)(F)OC → CO[Si](C)(F)C=C=O: -61 ± 2, 167 ± 2
BSC1CCC(O)=C1N → BSC1(O)CCC=C1N: 10 ± 3, 177 ± 3
C=CSC(=O)C1=C(CBr)S1 → O=C(CC=S)C1=C(CBr)S1: 18 ± 3, 195 ± 3
C=C1NSCC1(N)F → NC1=C(CF)NSC1: 17 ± 2, 217 ± 2
CN(C)C(=O)SC#CF → CN(C)C(=S)OC#CF: 104 ± 3, 235 ± 3
CC(=O)CC(C)=C(C)C → C=C(C)C(C)(C)C(C)=O: 3 ± 2, 247 ± 2
C=C(C=O)C1=COCC1 → C=C(C=O)C1(C=O)CC1: 38 ± 2, 295 ± 9
CN(C)C(=O)SC#CF → C/N=C(/OC)SC#CF: 86 ± 3, 311 ± 3